Calculated relative energies of isomers, kcal/mol (gas phase, electronic energies; best shapes found; from a machine-learned potential)

| isomer | energy |
|---|---|
| CCCC(C=N)CC | 0.0 |
| CCC/C(=C/N)CC | 0.6 ± 0.6 |
| CC/C=C(\CC)CN | 4.7 ± 0.6 |
| CC[C@@H]1C(N)[C@H]1CC | 9.9 ± 0.6 |
| CC[C-]1[C@@H]([NH3+])[C@H]1CC | 81.3 ± 0.6 |

---

| isomer | energy |
|---|---|
| C=C/C=C1/C=CCCS1 | 0.0 |
| C=C=CC1C=CCCS1 | 22.6 ± 0.6 |
| C=C/C=C\C=C/CC=S | 24.3 ± 0.6 |
| C=C1[C@@H]2[C@@H]3SCC[C@H]1[C@@H]32 | 24.3 ± 0.6 |
| C=C=CC(S)/C=C\C=C | 40.5 ± 0.6 |

---

| isomer | energy |
|---|---|
| CC1=C(S)CCNS1 | 0.0 |
| CC(=S)[C@@H]1C[C@H](N)S1 | 2.7 ± 0.6 |
| C=C1SNCCC1S | 5.2 ± 0.6 |
| C[C@@]1(S)S[C@@H]1CC=N | 5.2 ± 0.6 |
| CC(=S)C(S)CC=N | 6.5 ± 0.6 |

---

| isomer | energy |
|---|---|
| CC1NC(ON=C=O)=NO1 | 0.0 |
| C/C=N/C(=N\O)ON=C=O | 8.1 ± 2.1 |
| CC/N=C(\N=O)ON=C=O | 27.4 ± 2.1 |

---

| isomer | energy |
|---|---|
| CC(=N)C1=NCCC1C | 0.0 |
| C/C(N)=C1\N=CCC1C | 2.3 ± 0.6 |
| C/C=N\C(=C\C)C(C)=N | 22.4 ± 0.6 |
| C=NC(C(=C)C)C(C)=N | 28.5 ± 0.6 |
| CC1=N[C@@]12NCC[C@H]2C | 29.5 ± 0.6 |

---

| isomer | energy |
|---|---|
| C#CC(=O)C(C)C(=C)O | 0.0 |
| C#C/C(O)=C/C(O)=C\C | 1.9 ± 0.4 |
| C#C[C@@]1(O)CC(=O)[C@H]1C | 2.3 ± 0.4 |
| C#C/C(O)=C\C(O)=C\C | 3.9 ± 0.4 |
| C=C1[C@H]2C(=O)[C@@H](C)[C@@]12O | 4.5 ± 0.4 |
| C#CC(O)(C=C=O)CC | 6.8 ± 0.4 |
| C#C[C@@]1(O)C=C(O)[C@H]1C | 15.9 ± 0.4 |
| C=C1O[C@@]12C=C(O)[C@H]2C | 17.9 ± 0.4 |